Substituent effects on [R]C#C with methylborane (addition), calculated (gas phase, electronic energies; relative to separate molecules; lowest routes found; ±0.5 kcal/mol)

R = methylsulfinyl: BC.C#CS(C)=O → C=C(BC)S(C)=O

barrier, reaction energy (kcal/mol)
phenyl: -2.1, -48.4
vinyl: -0.1, -49.5
2-furyl: 2.2, -53.1
methylsulfinyl: -0.6, -60.7
chloro: 0.3, -61.0